Computed reactions, easiest found (gas phase, electronic energies; relative to separate molecules; products apart, ions in contact)

Reactions of BC.O=[N+]([O-])OCC1CO1
1. CBO[NH+]([O-])OCC1CO1; barrier 22.1 ± 0.8 kcal/mol; ΔE = -36.1 ± 0.7 kcal/mol  (addition)


Reactions of BC.CSCO[N+](=O)[O-]
1. CBO[NH+]([O-])OCSC; barrier 21.2 ± 0.7 kcal/mol; ΔE = -35.5 ± 0.6 kcal/mol  (addition)


Reactions of BC.O=[N+]([O-])OCC(F)F
1. CBO[NH+]([O-])OCC(F)F; barrier 21.8 ± 0.7 kcal/mol; ΔE = -38.1 ± 0.7 kcal/mol  (addition)
2. BOCC(F)F.C[N+](=O)[O-]; barrier 28.4 ± 0.7 kcal/mol; ΔE = -60.1 ± 0.7 kcal/mol
3. CBO.O=NOCC(F)F; barrier 32.2 ± 0.7 kcal/mol; ΔE = -79.5 ± 0.7 kcal/mol


Reactions of O=[N+]([O-])OCO.[CH3][Mg][Cl]
1. C=O.[CH3][Mg-]([Cl])[O][N+](=O)O; barrier 23.6 ± 0.6 kcal/mol; ΔE = +8.6 ± 0.7 kcal/mol
2. O=NO.[CH3][Mg-]([Cl])/[O+]=C/O; barrier 41.3 ± 0.7 kcal/mol; ΔE = -54.6 ± 0.6 kcal/mol


Reactions of C=[N+](C)[O-].CO[N+](=O)[O-]
1. CON([O-])OC[N+](C)=O; barrier 30.0 ± 2.1 kcal/mol; ΔE = +26.4 ± 2.1 kcal/mol  (addition)
2. CON(C)CO[N+](=O)[O-]; barrier 56.6 ± 0.6 kcal/mol; ΔE = -13.8 ± 0.6 kcal/mol
3. C=[N+]([O-])CON(O)OC; barrier 63.6 ± 2.1 kcal/mol; ΔE = +6.8 ± 0.7 kcal/mol  (addition)


Reactions of C#CCCO[N+](=O)[O-].O=[O+][O-]
1. O=[N+]([O-])OCCC1=COOO1; barrier 8.2 ± 0.8 kcal/mol; ΔE = -62.7 ± 0.8 kcal/mol  ([3+2] cycloaddition)


Reactions of CO[N+](=O)[O-].O=COO
1. CO.O=COO[N+](=O)[O-]; barrier 38.9 ± 0.6 kcal/mol; ΔE = +6.3 ± 0.6 kcal/mol
2. COC(OO)O[N+](=O)[O-]; barrier 44.0 ± 0.7 kcal/mol; ΔE = +5.1 ± 0.6 kcal/mol
3. CON1OOC(OO)O1; barrier 64.2 ± 0.7 kcal/mol; ΔE = +63.5 ± 0.7 kcal/mol  ([3+2] cycloaddition)


Reactions of C=P.CP(C)CO[N+](=O)[O-]
1. CP(C)CON1OCPO1; barrier 15.8 ± 0.7 kcal/mol; ΔE = -22.4 ± 0.7 kcal/mol  ([3+2] cycloaddition)
2. C=[PH+]OCP(C)C.O=N[O-]; barrier 24.5 ± 0.7 kcal/mol; ΔE = +0.8 ± 2.1 kcal/mol  (substitution at oxygen)
3. CP(C)COPC[N+](=O)[O-]; barrier 32.4 ± 0.7 kcal/mol; ΔE = -56.0 ± 0.7 kcal/mol